Calculated relative energies of isomers, kJ/mol (electronic energies, gas phase; best shapes found; machine-learned potential)

isomer,energy
C/C(=C(/N)C#N)C(C)N,0
C=C(C(=N)C=N)C(C)N,92 ± 3
C=C(C(N)=C=N)C(C)N,139 ± 3
CC(N)C1=C(N)[C]NC1,140 ± 3
C=C([C@H](C)N)[C@@]1(N)C=N1,192 ± 3
C/C(=C(\[NH-])C#[NH+])C(C)N,297 ± 9